Calculated reactions, lowest barriers found (gas phase, electronic energies; machine-learned potential, ±3 kJ/mol)

C/C=C1\C(C(=O)F)=CC1C

| product | barrier (kJ/mol) | reaction energy (kJ/mol) | kind |
|---|---|---|---|
| CC=C=C(/C=C/C)C(=O)F | 159 | +14 | ring opening |